Calculated relative energies of isomers, kcal/mol (electronic energies, gas phase; best shapes found; ±0.5 kcal/mol)

CC(Cl)/C(=C/C(=N)N)CC=O < CC(Cl)/C(C=C(N)N)=C\C=O < C[C@H](Cl)[C@H]1[C@@H](C=O)[C@@H]1C(=N)N < CC(Cl)C(=C\C(=N)[NH3+])/C=C/[O-]
0.0, 2.8, 4.1, 42.1

CCC(NC)C1=NOPO1 < C/C=C(NC)\C(=N/O)OP < CC/C(NC)=C(\N=O)OP < CCC1(/C(=N\O)OP)CN1 < C=C(NC)/C(=N\OC)OP
0.0, 33.0, 37.6, 40.4, 41.8

N[C@H]1C[C@]12CCO2 < NC1C=C1CCO < [NH3+]C1[C-]=C1CCO
0.0, 9.9, 54.4

COC(F)C(N)=O < COC(F)C(=N)O < CO/C(F)=C(\N)O
0.0, 12.0, 29.6

[O-]c1cccc([SiH3])c1 < Oc1[c-]c([SiH3])ccc1 < Oc1[c-]ccc([SiH3])c1 < Oc1c[c-]cc([SiH3])c1
0.0, 36.2, 37.2, 48.5

CC1CC(=O)N1 < CC(=N)CC=O < C/C=C/OC=N < C[C@H]1N[C@H]1C=O < C[C@H]1N=C[C@@H]1O < C/C=[NH+]/C=C/[O-] < C[C@H]1N[C@@H]2O[C@H]12 < CC1=[NH+][CH-]C1O
0.0, 9.6, 19.8, 26.0, 32.4, 36.1, 47.4, 73.8